Lowest calculated barriers found (electronic energies, gas phase; reactants and products apart; closed-shell steps only; from a machine-learned potential)

**C[C@@H](CP)[C@](C)(N)O**
→ CC(=O)C(C)CP.N: ΔE = 6.4 ± 0.6 kcal/mol; barrier 40.6 ± 0.6 kcal/mol
→ CC(=N)C(C)CP.O: ΔE = 10.4 ± 0.6 kcal/mol; barrier 55.4 ± 0.6 kcal/mol
→ CC(=N)O.CCCP: ΔE = 7.7 ± 0.6 kcal/mol; barrier 94.2 ± 0.6 kcal/mol

**COCOC(O)Br**
→ Br.COCOC=O: ΔE = 0.7 ± 0.5 kcal/mol; barrier 19.9 ± 0.5 kcal/mol
→ Br.OC1COCO1: ΔE = 3.2 ± 0.5 kcal/mol; barrier 60.3 ± 0.5 kcal/mol
→ C=O.COC(O)Br: ΔE = 16.0 ± 0.5 kcal/mol; barrier 76.6 ± 0.5 kcal/mol

**C/C=N/SC**
→ C=CNSC: ΔE = 6.5 ± 0.3 kcal/mol; barrier 66.1 ± 0.4 kcal/mol

**BC1CC1=S.NOCNO**
→ B[C@@H]1C[C@@]1([S-])[NH2+]OCNO: ΔE = 5.4 ± 0.7 kcal/mol; barrier 12.7 ± 0.7 kcal/mol
→ ONCO[NH2+][BH2-]CC=C=S: ΔE = -40.5 ± 0.7 kcal/mol; barrier 46.5 ± 0.7 kcal/mol